Calculated reactions (electronic energies, gas phase)

reactant: N[C@]1(C2=C[O:1][O:2]2)C[C@H]1Cl
product: N[C@]1(C(C=[O:1])=[O:2])C[C@H]1Cl
bonds: broken O1-O2
barrier: 13.4 ± 2.1 kcal/mol
reaction energy: -84.8 ± 0.6 kcal/mol

reactant: Cl[C@@H]1C[C@@]1(C1=C[O:2][O:3]1)[NH2:1]
product: Cl[C@@H]1C[C@]12/C(=C/[O-:2])[O:3][NH2+:1]2
bonds: broken O2-O3; formed N1-O3
barrier: 40.7 ± 2.1 kcal/mol
reaction energy: +29.7 ± 0.6 kcal/mol